Computed reactions, easiest found (electronic energies, gas phase; reactants and products apart)

product, barrier, reaction energy (kcal/mol)

# CC(=O)C(C)/C=C(/C)N
CC(=N)/C=C(/C)C(C)O	49.8 ± 0.6	11.1 ± 0.6
C=C(O)C(C)/C=C(/C)N	69.0 ± 0.6	13.7 ± 0.6  ([1,3] hydrogen shift)
C.CC(=N)/C=C/C(C)=O	70.1 ± 0.6	17.5 ± 0.6  (loss of methane)
C.CC(=N)/C=C\C(C)=O	75.2 ± 0.6	23.8 ± 0.6  (loss of methane)
C.CC1=CC(C)C(=O)N1	76.5 ± 0.6	-5.3 ± 0.6  (loss of methane)
C/C=C/C(C)N.C=C=O	79.8 ± 0.7	37.3 ± 0.6  (loss of ketene)


# FC1=C2OCC(O1)P2
F[C-]1[O+]=CCOC1=P	15.2 ± 0.7	-13.8 ± 2.1  (ring opening)
O=C(F)C1=[PH]=CCO1	15.3 ± 2.1	-31.6 ± 2.1  (ring opening)
C=COC1(F)PC1=O	21.0 ± 0.6	-30.8 ± 0.6
F[C@H]1O[C@H]2COC1=P2	34.6 ± 2.1	-3.8 ± 2.1  ([1,3] hydrogen shift)
F[C@]12O[C@@H]3CO[C@H]1P32	41.2 ± 0.6	-45.8 ± 0.6
FC1OC=COC1=P	46.3 ± 0.6	-54.4 ± 0.6


# Fn1sccc1=S.N[C@]12CO[C@H]1C2
FN1S[C@H](N[C@]23CO[C@H]2C3)CC1=S	44.8 ± 1.0	-10.6 ± 0.9  (addition)
FN1SC[C@H](N[C@]23CO[C@H]2C3)C1=S	51.5 ± 0.9	-11.4 ± 0.9  (addition)


# CC(S)SC(C)(C)C
CC(C)(C)S.CC=S	40.2 ± 0.6	19.3 ± 0.6
C=CSC(C)(C)C.S	56.9 ± 0.6	20.3 ± 0.6  (loss of hydrogen sulfide)
C=C(C)C.CC(S)S	66.1 ± 0.6	22.5 ± 0.6
CC(C)CSC(C)S	89.6 ± 0.6	0.6 ± 0.6